Isomers, calculated energies in kcal/mol (electronic energies, gas phase; best shapes found)

| isomer | energy |
|---|---|
| CC[B-]12CC[NH+](CO1)N=C2C | 0.0 |
| C=C(OC)[B-]1(CC)CCN=[NH+]1 | 18.6 ± 0.8 |
| CC[B-]1([OH+]C)CC=NN=C1C | 21.8 ± 0.8 |
| CCB1CCN=NC1(C)OC | 31.4 ± 0.8 |

| isomer | energy |
|---|---|
| C=C(C)C(=S)C=C=S | 0.0 |
| C=C(C)C(S)=C=C=S | 9.6 ± 0.6 |
| CC1=C(S)C#CSC1 | 40.3 ± 0.6 |

| isomer | energy |
|---|---|
| O=C1C=CCOC(=O)C1 | 0.0 |
| CC(=O)O/C=C/C=C=O | 12.5 ± 0.4 |
| C=C(O)O/C=C/C=C=O | 42.5 ± 0.4 |
| CC(=O)O/C=C/C#CO | 42.6 ± 0.4 |

| isomer | energy |
|---|---|
| C/C=N\C(Br)CC=N | 0.0 |
| C=CN1NCCC1Br | 10.4 ± 0.6 |
| C/C=[N+]1\[N-]CCC1Br | 23.3 ± 0.6 |
| C=[C-]N1[NH2+]CCC1Br | 81.1 ± 0.6 |